Calculated reaction path (gas phase, electronic energies; machine-learned potential, ±0.5 kcal/mol)

CC(C)=CO[SiH3] → CC(C)/C=[O+]/[SiH2-] ([1,4] hydrogen shift)

Reactant (Å):
C 0.3 2.2 -0.2
C -0.1 0.8 -0.3
C 0.1 0.1 -1.7
C -0.6 0.1 0.7
O -1.0 -1.2 0.7
Si -0.0 -2.4 1.2
H 1.4 2.3 -0.4
H 0.1 2.6 0.8
H -0.2 2.8 -0.9
H 1.2 0.0 -1.9
H -0.3 0.7 -2.5
H -0.3 -0.9 -1.7
H -0.7 0.6 1.7
H 1.2 -2.5 0.4
H -0.8 -3.6 1.1
H 0.3 -2.1 2.6

Transition state (Å), 65 kcal/mol above it:
C 0.8 1.7 0.0
C 0.1 0.4 -0.3
C 0.1 -0.0 -1.7
C -1.1 0.1 0.5
O -1.4 -1.2 0.5
Si -0.1 -2.1 1.1
H 1.9 1.6 -0.3
H 0.8 2.0 1.1
H 0.4 2.5 -0.6
H 1.1 -0.1 -2.1
H -0.5 0.8 -2.3
H -0.5 -1.0 -1.9
H -1.2 0.6 1.5
H 0.8 -0.6 0.2
H -0.7 -3.4 1.4
H 0.2 -1.4 2.4

Product (Å), at +48 kcal/mol:
C 0.4 1.8 -0.2
C 0.8 0.4 -0.4
C 0.4 -0.1 -1.8
C 0.2 -0.4 0.7
O -0.5 -1.4 0.5
Si -1.2 -2.6 1.9
H 0.9 2.5 -0.9
H 0.7 2.2 0.8
H -0.6 2.0 -0.3
H 0.8 0.4 -2.6
H -0.7 -0.1 -1.9
H 0.6 -1.2 -1.9
H 0.4 -0.1 1.7
H 1.9 0.3 -0.3
H -2.6 -2.2 1.5
H -1.0 -1.5 2.9

Bond lengths, start to saddle to product (Å; atoms in order): Si6–H14 1.48, 1.95, 4.73; C2–H14 3.56, 1.28, 1.10